Computed reactions and their energies (gas phase, no zero-point energy; relative to separate molecules; closed-shell steps only; from a machine-learned potential, ±0.8 kcal/mol)

From CC=C=NCF.COC1(F)CS1

| product | reaction energy (kcal/mol) |
|---|---|
| CO[C@@]1(F)S[C@@H]1[C@H](C)[C]NCF | +1.7 |